Computed activation energies (gas phase, electronic energies; ±0.02 eV)

OCC(O)(C=S)OCCl
1. C=O.O/C(=C/S)OCCl; activation energy 1.77 eV  (loss of formaldehyde)
2. O=CCl.OC/C(O)=C\S; activation energy 1.83 eV
3. O[C@@]1(OCCl)CO[C@@H]1S; activation energy 2.02 eV
4. O=C(C=S)CO.OCCl; activation energy 2.29 eV
5. O.OCC(=C=S)OCCl; activation energy 3.33 eV  (loss of water)

* * *

C/C(=C/[SiH3])C(O)(S)Cl
1. C/C(=C/[SiH3])C(=O)S.Cl; activation energy 0.98 eV  (loss of hydrogen chloride)
2. C/C(=C/[SiH3])C(O)=S.Cl; activation energy 1.24 eV  (loss of hydrogen chloride)
3. CC1=C[SiH2]OC1(S)Cl.[H][H]; activation energy 1.68 eV  (loss of hydrogen)
4. CC(Cl)(C[SiH3])C(O)=S; activation energy 1.87 eV
5. C/C(=C/[SiH3])C(=O)Cl.S; activation energy 1.99 eV  (loss of hydrogen sulfide)

* * *

C#CC(O)(O)OCCCC
1. C#CC(=O)OCCCC.O; activation energy 1.70 eV  (loss of water)
2. C#CC(=O)O.CCCCO; activation energy 1.81 eV
3. C=C=C(O)O.CCCC=O; activation energy 2.04 eV
4. C#C.CCCCOC(=O)O; activation energy 2.39 eV  (loss of acetylene)
5. CCCCOC=C=C(O)O; activation energy 2.61 eV  ([1,3] shift of a group)
6. C=C1OC1(O)OCCCC; activation energy 3.04 eV

* * *

CC1C(CN)=CN1C
1. C/C=C(/C=N/C)CN; activation energy 1.22 eV  (ring opening)
2. C/C=C(\C=N/C)CN; activation energy 2.04 eV  (ring opening)
3. C[C@@H]1N(C)C[C@@]12CN2; activation energy 3.57 eV